Calculated reaction path (gas phase, no zero-point energy; ±2 kJ/mol)

C1CSCNO1 → C=NOCCS

13
reactant, positions in Å
C 0.5 1.0 -0.7
C 1.3 -0.2 -0.3
S 0.8 -0.9 1.2
C -1.0 -1.0 0.7
N -1.5 0.3 0.2
O -0.9 0.6 -1.0
H 0.9 1.3 -1.7
H 0.6 1.8 -0.0
H 2.4 0.1 -0.2
H 1.3 -1.0 -1.1
H -1.1 -1.7 -0.0
H -1.6 -1.2 1.6
H -1.4 1.0 0.9

13
transition state, 230 kJ/mol above the reactant
C 0.6 1.0 -0.7
C 1.4 -0.1 -0.1
S 1.0 -0.5 1.7
C -1.5 -1.2 0.3
N -1.3 0.1 0.2
O -0.8 0.6 -0.9
H 0.9 1.3 -1.7
H 0.5 1.9 -0.1
H 2.4 0.3 -0.1
H 1.4 -0.9 -0.7
H -1.4 -1.8 -0.6
H -1.8 -1.5 1.3
H -1.0 0.6 1.1

13
product, 33 kJ/mol relative to the reactant
C 0.5 0.9 -0.6
C 1.7 0.3 0.1
S 1.5 0.1 1.9
C -2.2 -1.1 -0.1
N -1.3 -0.2 0.1
O -0.5 -0.0 -1.0
H 0.9 1.3 -1.6
H 0.1 1.7 -0.1
H 2.6 0.9 -0.1
H 1.9 -0.7 -0.4
H -2.3 -1.5 -1.1
H -2.9 -1.3 0.7
H 0.3 -0.4 1.8

Bond lengths, start to saddle to product (Å; atoms in order): S3–C4 1.82, 2.93, 4.42; N5–H13 1.02, 1.04, 2.36; S3–H13 2.88, 2.34, 1.34


CNC(=C=C=C=O)C#N → C/N=C(\C#N)C1=CC1=O

13
reactant, positions in Å
C -0.7 -1.9 1.1
N -0.3 -0.5 1.2
C 0.5 0.0 0.1
C 0.2 1.1 -0.6
C -0.2 2.1 -1.3
C -0.5 3.2 -1.9
O -0.8 4.1 -2.5
C 1.7 -0.7 -0.1
N 2.7 -1.2 -0.4
H -1.2 -2.2 2.0
H -1.4 -2.1 0.2
H 0.2 -2.5 1.0
H -1.1 0.1 1.4

13
transition state, 202 kJ/mol above the reactant
C -0.6 -1.6 1.1
N -0.4 -0.4 0.3
C 0.7 -0.2 -0.5
C 0.6 0.9 -1.3
C -0.3 1.8 -0.7
C -0.9 2.9 -1.1
O -1.5 3.9 -1.2
C 1.8 -1.1 -0.4
N 2.7 -1.8 -0.4
H -0.8 -1.2 2.1
H -1.5 -2.1 0.8
H 0.3 -2.2 1.2
H -0.8 0.8 0.2

13
product, 0 kJ/mol relative to the reactant
C -0.3 -2.1 1.1
N -0.6 -0.7 0.8
C 0.1 -0.1 -0.1
C -0.2 1.3 -0.4
C -1.0 2.3 -0.1
C 0.0 2.5 -1.1
O 0.6 3.2 -1.9
C 1.2 -0.8 -0.8
N 2.1 -1.3 -1.4
H -0.2 -2.2 2.2
H -1.2 -2.7 0.8
H 0.5 -2.5 0.6
H -1.8 2.6 0.5

Bond lengths, start to saddle to product (Å; atoms in order): N2–H13 1.01, 1.31, 3.53; C4–C6 2.55, 2.47, 1.44; C5–H13 3.41, 1.42, 1.08